Calculated relative energies of isomers, kcal/mol (gas phase, no zero-point energy; best shapes found)

isomer,energy
CPC(=N)C(C)C=O,0.0
CPC1=NOCC1C,21.0 ± 0.6
C/P=C1/NOCC1C,35.5 ± 0.6
C=C(C)C(N=O)PC,46.4 ± 0.6
CPC(N=O)=C(C)C,46.9 ± 0.6
CC/C=C(\N=O)PC,48.5 ± 0.6
CCCON=C=PC,50.2 ± 0.6
CP[N+]#CC(C)C[O-],54.4 ± 0.6

isomer,energy
CC[C@H]1C=C[C@H](C)NC1,0.0
C[C@H]1[C@H]2CC[C@@H](CN)[C@@H]12,8.8 ± 0.6
C/C=C/[C@H]1[C@H](C)[C@@H]1CN,21.6 ± 0.6
CC=C=CC(CC)CN,26.4 ± 0.6
C#C[C@H](CN)[C@@H](C)CC,29.1 ± 0.6
CC[C@H]1C=[C-][C@H](C)[NH2+]C1,78.0 ± 0.6

isomer,energy
C=CN1CCC(F)=N1,0.0
C=C/C(F)=N\N=C/C,4.3 ± 0.6
C=C[N+]1=CCC(F)[N-]1,19.3 ± 0.6
C=C/N=N/C(F)C=C,22.3 ± 0.6
C=C[NH+]1CC=C(F)[N-]1,43.0 ± 0.6

isomer,energy
O=C1CC[C@H]2C[C@H](O)CN12,0.0
O=C1NCC(CC2CC2)O1,15.6 ± 0.7
O=C=NCC(O)CC1CC1,30.6 ± 0.7

isomer,energy
C[C@]1(C=O)C[C@@]12CO2,0.0
CC1(C=O)C=C1CO,3.3 ± 0.3
C[C@]12/C(=C\O)[C@@H]1[C@@H]2O,12.5 ± 0.3
C[C@]12C=C1CO[C@@H]2O,18.9 ± 0.3

isomer,energy
N=C(O)/C=C\N=C=C=C=S,0.0
N=C/C(O)=C\N=C=C=C=S,5.4 ± 0.7
N[C@@H]1C(=O)[C@H]1N=C=C=C=S,37.9 ± 0.7
O[C@]12N[C@H]1[C@@H]2N=C=C=C=S,61.0 ± 0.7

isomer,energy
CCC(=N)P(C)C,0.0
C/C=C(\N)P(C)C,1.1 ± 0.5
CCC1(N)CP1C,7.0 ± 0.5

isomer,energy
O=C=C/C=C/F,0.0
O=C1CC=C1F,1.9 ± 0.4
C=CC(F)=C=O,11.9 ± 0.4
FC1=C[C@H]2O[C@@H]12,47.5 ± 0.4
OC1=CC=C1F,52.3 ± 0.4

isomer,energy
O=C(S)CBr,0.0
OC(=S)CBr,1.3 ± 0.3
C=C(O)SBr,13.3 ± 0.3
O/C(S)=C\Br,14.8 ± 0.3
OC1(Br)CS1,16.7 ± 0.3

isomer,energy
C=C(C#N)N/C=C/C,0.0
C=CCNC(=C)C#N,4.6 ± 0.6
N=C=C1CCC=CN1,10.7 ± 0.6
C=CC1NC(=C)C1=N,22.9 ± 0.6
C=C[C@H]1C(=N)[C@H]2CN12,38.6 ± 0.6
C=C=CNC(C)=C=N,45.2 ± 0.6
C[C@H]1CC2=N[C@@H]1C2=N,84.6 ± 2.1